Easiest calculated reactions found for N=CCN, by partner (electronic energies, gas phase; reactants and products apart; ±0.5 kcal/mol)

| partner | products | barrier (kcal/mol) | reaction energy (kcal/mol) |
|---|---|---|---|
| 2-methoxybutadiene | COC1=CCC(CN)NC1 | 29.1 | -30.8 |
| ethanol | CCOC(N)CN | 37.9 | -17.6 |
| methyl vinyl ether | COC(C)N/C=C\N | 38.2 | -22.3 |
| hydrogen bromide | N=CC(N)Br.[H][H] | 45.2 | 10.4 |